Isomers by computed energy, kJ/mol (gas phase, electronic energies; best shapes found; from a machine-learned potential, ±3 kJ/mol)

| isomer | energy |
|---|---|
| CC1=N[Si](C)(C)CCC1 | 0 |
| C[Si](C)(C)CCCC#N | 49 |
| C[Si](C)(C)N=C1CCC1 | 92 |
| [C-]#[N+]C(C)C[Si](C)(C)C | 137 |
| C[Si](C)(C)CCC=C=N | 167 |
| C[Si](C)(C)C1CC[C]N1 | 221 |